Loss of hydrogen fluoride, calculated reaction energy and barrier (electronic energies, gas phase; products apart; closed-shell steps only; ±0.6 kcal/mol)

reaction energy, barrier in kcal/mol
O=C(NCl)NC(F)F → F.O=C(/N=C/F)NCl: 21, 60
C[C@@H]1CN=C([C@@H](C)F)C1 → C=CC1=NCC(C)C1.F: 12, 61
CCNCC(C)(C)F → CCNC=C(C)C.F: 13, 60
CCC/C(O)=C/F → CC1CC(=O)C1.F: 3, 69
O[C@@]1(F)C[C@H]1PS → F.OC1=C(PS)C1: 38, 73
O=C(NC(F)F)NC(F)(F)F → F.O=C(/N=C/F)NC(F)(F)F: 20, 59